Calculated relative energies of isomers, kJ/mol (gas phase, electronic energies; best shapes found; machine-learned potential, ±3 kJ/mol)

Cc1ccc(NC2=NCC=CS2)cc1  0
C#CCNC(=S)Nc1ccc(C)cc1  95
C#CCN1C(=S)NC2=CC=C(C)CC21  146

---

CC(F)CN=C=O  0
N=C1CC(F)CO1  33
CC(F)COC#N  114